Loss of hydrogen: 10 computed examples (gas phase, electronic energies; products apart; closed-shell steps only)

reaction energy in kcal/mol
- CC[C@@](SC)(C(=O)Cl)[C@@H](C)[SiH3] → CS[C@@]1(C(=O)Cl)CC[SiH2][C@@H]1C.[H][H]: 8.8 ± 0.8
- C=C=C[SiH](C)C → C=C=C[Si](=C)C.[H][H]: 55.7 ± 0.4
- FCNC1CN=NC1 → FCNC1C=NN=C1.[H][H]: 32.0 ± 0.6
- CC(C)(C)/C=[NH+]\[B-](F)(F)F → CC(C)(C)C#[N+][B-](F)(F)F.[H][H]: 26.2 ± 0.7
- CCC(F)(F)CS → FC1(F)CCSC1.[H][H]: 21.1 ± 0.5
- CS[SiH2]C(S)=C1CC1 → CS[SiH2]C(=S)C1=CC1.[H][H]: 49.0 ± 0.6
- NC/C(O)=C\S → N/C=C(\O)C=S.[H][H]: 17.6 ± 0.4
- CC(C)=CPO → C=C(C)/C=P/O.[H][H]: 28.1 ± 0.4
- OC(F)N1CC1 → O=C(F)N1CC1.[H][H]: 15.2 ± 0.4
- NCC(O)[SiH3] → OC1CN[SiH2]1.[H][H]: 17.7 ± 0.3